Isomers, calculated energies in kcal/mol (electronic energies, gas phase; best shapes found)

| isomer | energy |
|---|---|
| CNC(=O)CC(C)=O | 0 |
| C=C(O)CC(=O)NC | 10 ± 1 |
| C=C(O)C/C(O)=N/C | 25 ± 1 |
| CNC1(O)CC(=O)C1 | 34 ± 1 |

---

| isomer | energy |
|---|---|
| O=C(F)C1CNC1=O | 0 |
| C=[NH+]/C([O-])=C\C(=O)F | 15 ± 1 |
| O=C(F)C1CN=C1O | 17 ± 1 |
| O=C(F)C1=C(O)NC1 | 19 ± 1 |

---

| isomer | energy |
|---|---|
| CC(=O)C(F)(Cl)C#N | 0 |
| N#CC(F)(Cl)CC=O | 3 ± 1 |
| N#C[C@@](F)(Cl)[C@@H]1CO1 | 25 ± 1 |

---

| isomer | energy |
|---|---|
| N=C1N=C(N)CO1 | 0 |
| NC1=NC=NOC1 | 41 ± 1 |
| N=C1CON=CN1 | 43 ± 1 |
| N=C1CONC=N1 | 52 ± 1 |
| NC1=CONC=N1 | 63 ± 1 |
| C=C(N)/N=C\N=O | 81 ± 2 |
| NC1=N[C]NOC1 | 81 ± 1 |

---

| isomer | energy |
|---|---|
| CC[C@@H]1S[C@H]1CO | 0 |
| CCC(S)/C=C\O | 2 ± 1 |
| CC[C@@H]1S[C@@H]1CO | 2 ± 1 |

---

| isomer | energy |
|---|---|
| C[C@@H]1C(=O)CS[C@@]1(C)O | 0 |
| C/C=C(\O)CSC(C)=O | 7 ± 1 |
| C=C1OC(O)(CC)CS1 | 12 ± 1 |
| C/C=C1/CSC(C)(O)O1 | 14 ± 1 |
| C=C(O)C(C)CC(O)=S | 15 ± 1 |
| C=C(O)SC/C(O)=C/C | 29 ± 1 |

---

| isomer | energy |
|---|---|
| CC#CC(C=O)NS | 0 |
| CC#CC(O)/C=N/S | 3 ± 1 |
| C=C=C=CC(O)NS | 13 ± 1 |
| CC#C[C@@H]1O[C@H]1NS | 16 ± 1 |
| CC=C=CO[C]NS | 36 ± 1 |

---

| isomer | energy |
|---|---|
| C=CCSC(=O)Cl | 0 |
| O=C(Cl)SC1CC1 | 6 ± 1 |
| O=CCCC(=S)Cl | 7 ± 1 |
| Cl[C@@]12O[C@@H]1CCS2 | 15 ± 1 |
| S=C(Cl)OC1CC1 | 25 ± 1 |

---

| isomer | energy |
|---|---|
| C=C(C)C(C)(O)OCC | 0 |
| CCO/C(C)=C(\C)CO | 9 ± 1 |
| CCO[C@@H](C)[C@]1(C)CO1 | 17 ± 1 |

---

| isomer | energy |
|---|---|
| ClC1=CCNCO1 | 0 |
| Cl/C=C1\CNCO1 | 4 ± 1 |
| OCNCC#CCl | 36 ± 1 |